Isomers by computed energy, kcal/mol (electronic energies, gas phase; best shapes found; machine-learned potential, ±0.6 kcal/mol)

| isomer | energy |
|---|---|
| CCC[C@@]1(CC)S[C@H]1Cl | 0.0 |
| CCC/C(CC)=C(/S)Cl | 2.8 |
| CCC1(C(S)Cl)CCC1 | 8.8 |

---

| isomer | energy |
|---|---|
| C/C(S)=C(/C=S)C(C)Cl | 0.0 |
| CC(=S)/C(=C/S)C(C)Cl | 1.8 |
| C=C(S)/C(=C/S)C(C)Cl | 5.9 |